[1,3] hydrogen shift: 15 computed examples (gas phase, no zero-point energy; closed-shell steps only)

(barrier, reaction energy; kcal/mol)
- [BH3-]C[N+]#N → BC[NH+]=[N-]: 41.6 ± 0.3, 21.5 ± 0.3
- O=C=C=C=CS → O=C=C=CC=S: 51.1 ± 2.1, -7.0 ± 0.4
- CC(=O)OS → C=C(O)OS: 76.2 ± 0.3, 27.4 ± 0.4
- C=C(C)C(=S)C(C)SCC → C=C(C)/C(S)=C(/C)SCC: 59.0 ± 0.7, 1.5 ± 0.7
- CCCSCC(=O)CC → C/C=C(/O)CSCCC: 71.1 ± 0.6, 10.4 ± 0.6
- C=CC#CP(N)O → C=CC#CP([NH3+])[O-]: 33.4 ± 0.5, 15.7 ± 0.5
- FC1C=CCC(=S)O1 → FC1C=CC=C(S)O1: 52.5 ± 0.6, 0.8 ± 0.6
- CC1(C)OCCCC1=O → CC1(C)OCCC=C1O: 68.2 ± 0.4, 8.4 ± 0.4
- O=CC1C=CCSC1 → O/C=C1\C=CCSC1: 67.8 ± 0.6, 2.6 ± 0.6
- CC1=NC(=O)N=C(CF)NC1 → C=C1CNC(CF)=NC(=O)N1: 67.1 ± 0.8, 0.1 ± 0.8
- CCC(=O)C(=O)[C@H](C)[C@@H](N)F → C/C=C(\O)C(=O)[C@H](C)[C@@H](N)F: 78.2 ± 0.8, 3.0 ± 0.8
- C=C(BC)C(=C)CO → C=C(CO)/C(C)=B\C: 48.1 ± 0.6, 15.6 ± 0.6
- CN1C=NOC(=O)C1 → CN1C=NOC(O)=C1: 70.0 ± 0.6, 22.4 ± 0.6
- NC(N)ON=C=C=CO → NC(N)ON=C=CC=O: 47.0 ± 0.7, -19.2 ± 0.6
- CC1=C(F)CC(=O)C1C → CC1=C(F)C=C(O)C1C: 75.0 ± 0.7, 10.7 ± 0.6